Calculated start, saddle point and product (gas phase, electronic energies; machine-learned potential, ±0.6 kcal/mol)

N#CC1=CCCCO1 → C=C.C=CC(=O)C#N (retro-[4+2] cycloaddition)

Reactant (Å):
N -1.4 -3.6 0.9
C -1.0 -2.5 0.6
C -0.5 -1.2 0.2
C -0.8 -0.1 1.0
C -0.2 1.2 0.7
C 1.0 1.1 -0.3
C 0.6 0.1 -1.4
O 0.3 -1.2 -0.8
H -1.5 -0.3 1.8
H 0.1 1.7 1.6
H -1.0 1.9 0.2
H 1.8 0.7 0.3
H 1.2 2.0 -0.7
H -0.3 0.4 -1.9
H 1.4 -0.1 -2.1

Transition state (Å), 54.3 kcal/mol above it:
N -1.2 -3.6 0.8
C -1.1 -2.5 0.5
C -1.0 -1.1 0.1
C -0.9 -0.1 1.1
C -0.6 1.2 0.7
C 1.2 1.1 -0.3
C 1.1 0.2 -1.4
O -0.9 -0.8 -1.1
H -0.7 -0.4 2.1
H -0.3 1.9 1.4
H -1.0 1.5 -0.2
H 1.8 0.7 0.5
H 1.2 2.1 -0.5
H 0.7 0.6 -2.3
H 1.4 -0.8 -1.4

Product (Å), at +32.2 kcal/mol:
N -1.3 -2.7 0.5
C -1.3 -1.6 0.2
C -1.4 -0.2 -0.2
C -1.3 0.8 0.9
C -1.4 2.1 0.7
C 2.2 -0.3 -0.3
C 1.7 -1.2 -1.1
O -1.4 0.1 -1.3
H -1.3 0.4 1.9
H -1.4 2.8 1.5
H -1.4 2.5 -0.3
H 2.9 -0.6 0.6
H 2.1 0.8 -0.4
H 1.1 -0.9 -1.9
H 1.9 -2.2 -1.0

Bond lengths, start to saddle to product (Å; atoms in order): C5–C6 1.52, 2.03, 4.43; C7–O8 1.43, 2.20, 3.41